Calculated reactions (electronic energies, gas phase; machine-learned potential, ±2 kJ/mol)

reaction, barrier (kJ/mol)
C=C/C=C(\C#N)SC >> CSC1(C#N)C=CC1  179
C=C/C=C(\C#N)SC >> C=CC=C=C=N.C=S  284
C=C/C=C(\C#N)SC >> C=C/C=C1\[C]NCS1  343
C=C/C=C(\C#N)SC >> C=[S+][C-](C#N)/C=C/C  362
C=C/C=C(\C#N)SC >> CSC1=CC2CN=C12  409